Lowest calculated barriers found (gas phase, electronic energies; reactants and products apart; closed-shell steps only)

Start: CNN([SiH2][SiH3])C(N)(O)[SiH3]
* CNN([SiH2][SiH3])C(=O)[SiH3].N, barrier 175 ± 3 kJ/mol   reaction energy -42 ± 3 kJ/mol  (loss of ammonia)
* CN[SiH3].N/C(O)=N\[SiH2][SiH3], barrier 184 ± 3 kJ/mol   reaction energy -178 ± 3 kJ/mol
Start: CCCC(C)(C)OO
* CCC=C(C)C.OO, barrier 266 ± 2 kJ/mol   reaction energy +89 ± 1 kJ/mol
Start: CC[C@](CN)(N=O)[C@@H](C)Cl
* C=C.CC(Cl)/C(CN)=N/O, barrier 186 ± 3 kJ/mol   reaction energy +39 ± 3 kJ/mol  (loss of ethylene)
* C=CC(CC)(CN)N=O.Cl, barrier 250 ± 3 kJ/mol   reaction energy +87 ± 3 kJ/mol  (loss of hydrogen chloride)
Start: FSN(F)C(=S)Cl
* FSN1SC1(F)Cl, barrier 90 ± 3 kJ/mol   reaction energy -89 ± 2 kJ/mol
* F/N=C(\Cl)SSF, barrier 133 ± 2 kJ/mol   reaction energy -47 ± 2 kJ/mol  ([1,3] shift of a group)
* FS/N=C(\Cl)SF, barrier 137 ± 9 kJ/mol   reaction energy -143 ± 2 kJ/mol  ([1,3] shift of a group)
Start: CC1(N)N=CN1N
* C/C(N)=N\C=N\N, barrier 32 ± 2 kJ/mol   reaction energy -84 ± 2 kJ/mol  (ring opening)
* C#N.C/C(N)=N\N, barrier 200 ± 2 kJ/mol   reaction energy -30 ± 2 kJ/mol  (retro-[2+2] cycloaddition)
* CC(=N)N(N)C=N, barrier 257 ± 2 kJ/mol   reaction energy -90 ± 2 kJ/mol
Start: C=CNF.CC1(O)CN1F
* C=CNF.CC(=O)CNF, barrier 144 ± 3 kJ/mol   reaction energy -84 ± 3 kJ/mol
* C[C@H](NF)O[C@@]1(C)CN1F, barrier 159 ± 3 kJ/mol   reaction energy -85 ± 3 kJ/mol  (addition)
* CC1(OCCNF)CN1F, barrier 224 ± 3 kJ/mol   reaction energy -66 ± 3 kJ/mol  (addition)
Start: C=CCC1=CCN=C(C)O1
* C=CCC(=O)C=C.CC#N, barrier 171 ± 3 kJ/mol   reaction energy +57 ± 3 kJ/mol  (retro-[4+2] cycloaddition)
* CC1=NC=C[C@]2(C[C@H]2C)O1, barrier 246 ± 3 kJ/mol   reaction energy +25 ± 3 kJ/mol
* C/C=C/C1=CCN=C(C)O1, barrier 327 ± 3 kJ/mol   reaction energy -23 ± 3 kJ/mol  ([1,3] hydrogen shift)
* C=CC[C@H]1OC(=C)N2C[C@@H]12, barrier 375 ± 3 kJ/mol   reaction energy +120 ± 3 kJ/mol
Start: C=C(Cl)C(=O)N=C=O
* N#COCC(Cl)=C=O, barrier 242 ± 2 kJ/mol   reaction energy +187 ± 2 kJ/mol  ([3,3] sigmatropic shift)
* C=C1O/C1=N/C(=O)Cl, barrier 268 ± 2 kJ/mol   reaction energy +218 ± 2 kJ/mol
* O=C=NC1(O)C=C1Cl, barrier 304 ± 2 kJ/mol   reaction energy +202 ± 2 kJ/mol
* O=C1N=C(O)C=C1Cl, barrier 350 ± 2 kJ/mol   reaction energy +9 ± 2 kJ/mol
* C#CCl.O=C=NC=O, barrier 357 ± 2 kJ/mol   reaction energy +207 ± 2 kJ/mol
* C#CC(=O)N=C=O.Cl, barrier 359 ± 2 kJ/mol   reaction energy +146 ± 2 kJ/mol  (loss of hydrogen chloride)
* O=C1C=C(Cl)C(=O)N1, barrier 364 ± 3 kJ/mol   reaction energy -71 ± 2 kJ/mol
* C=C(N=C=O)C(=O)Cl, barrier 391 ± 3 kJ/mol   reaction energy -10 ± 2 kJ/mol
Start: C[C@H]1SCCO[C@@H]1N
* CC(C=N)SCCO, barrier 241 ± 2 kJ/mol   reaction energy +57 ± 2 kJ/mol
* C/C(=C\N)SCCO, barrier 276 ± 2 kJ/mol   reaction energy +52 ± 2 kJ/mol
* C[C-]1SCCOC1[NH3+], barrier 299 ± 2 kJ/mol   reaction energy +267 ± 2 kJ/mol  ([1,3] hydrogen shift)
* CCC(N)OCC=S, barrier 336 ± 9 kJ/mol   reaction energy +93 ± 2 kJ/mol
* C=CO[C@H](N)[C@@H](C)S, barrier 341 ± 9 kJ/mol   reaction energy +77 ± 2 kJ/mol
* CCSC(C)C(N)=O, barrier 413 ± 9 kJ/mol   reaction energy -68 ± 2 kJ/mol
* CCSCCOC=N, barrier 424 ± 2 kJ/mol   reaction energy +48 ± 2 kJ/mol
* C[C@H]1O[C@H](N)[C@@H](C)S1, barrier 433 ± 2 kJ/mol   reaction energy -10 ± 2 kJ/mol
Start: NC(=S)C(=O)O.NC(N)=CC=O
* N/C(=C\C=O)NC(N)(S)C(=O)O, barrier 167 ± 4 kJ/mol   reaction energy -5 ± 4 kJ/mol  (addition)
Start: C[C@H]1CC[C@]1(C)OF
* C[C@H]1CC[C@](C)(F)O1, barrier 107 ± 3 kJ/mol   reaction energy -410 ± 2 kJ/mol
* C[C@H]1CCO[C@]1(C)F, barrier 120 ± 3 kJ/mol   reaction energy -398 ± 2 kJ/mol
* CO[C@]1(F)CC[C@@H]1C, barrier 188 ± 3 kJ/mol   reaction energy -293 ± 2 kJ/mol
Start: CC[C@H](S)[C@H](C)N
* CC[C-](S)C(C)[NH3+], barrier 278 ± 2 kJ/mol   reaction energy +255 ± 2 kJ/mol  ([1,3] hydrogen shift)
* C/C=C(/S)CC.N, barrier 288 ± 2 kJ/mol   reaction energy +61 ± 2 kJ/mol  (loss of ammonia)
* C/C=C/C(C)N.S, barrier 296 ± 2 kJ/mol   reaction energy +86 ± 2 kJ/mol  (loss of hydrogen sulfide)
* CCC=S.CCN, barrier 303 ± 2 kJ/mol   reaction energy +104 ± 2 kJ/mol
* CC/C=C(\C)N.S, barrier 305 ± 2 kJ/mol   reaction energy +71 ± 2 kJ/mol  (loss of hydrogen sulfide)
* C=CC(S)CC.N, barrier 310 ± 2 kJ/mol   reaction energy +71 ± 2 kJ/mol  (loss of ammonia)
* CC=N.CC[CH-][SH2+], barrier 344 ± 2 kJ/mol   reaction energy +367 ± 2 kJ/mol
* CC.CC(N)C=S, barrier 375 ± 2 kJ/mol   reaction energy +91 ± 2 kJ/mol  (loss of ethane)
* C[C@H](N)[C@H](C)CS, barrier 390 ± 2 kJ/mol   reaction energy +8 ± 2 kJ/mol
* CC=N.CCCS, barrier 437 ± 2 kJ/mol   reaction energy +82 ± 2 kJ/mol